Computed barriers and reaction energies (gas phase, no zero-point energy; products apart; ±0.5 kcal/mol)

O[C:2]1([OH:1])[C@@]2(F)C[C@H:3]21 → O[C:2](C1(F)C[CH2:3]1)=[O:1] (rearrangement): broken O1-H4, C2-C3; formed C3-H4; ΔE = -50 kcal/mol; activation energy 31 kcal/mol

O[C:1]1(O)[C@H:2]2[CH2:3][C@@:4]12F → O[C:1](O)=[CH:2][C:4](F)=[CH2:3] (rearrangement): broken C1-C4, C2-C3; ΔE = -42 kcal/mol; activation energy 40 kcal/mol

O[C:2]1([OH:1])[C@@H]2C[C@@:3]21F → O[C:2]([C@H]1C[C@@H:3]1F)=[O:1] (rearrangement): broken O1-H4, C2-C3; formed C3-H4; ΔE = -52 kcal/mol; activation energy 40 kcal/mol

F[C@@]12C[C@@H]1[C:2]2([OH:1])[OH:3] → F[C@@]12C[C@@H]1[C:2]2=[O:3].[OH2:1] (loss of water): broken O1-C2, O3-H4; formed O1-H4; ΔE = +7 kcal/mol; activation energy 50 kcal/mol

OC1(O)[C@H:1]2C[C@@:2]12[F:3] → OC1(O)[C:1]2=[C:2]1C2.[FH:3] (loss of hydrogen fluoride): broken C1-H4, C2-F3; formed F3-H4; ΔE = +52 kcal/mol; activation energy 87 kcal/mol